Calculated barriers (gas phase, electronic energies; relative to separate molecules; closed-shell steps only)

reactant: CC/C(N)=C(/Br)OC(C)O
product: CC=O.CCC(N)C(=O)Br
barrier: 30.9 ± 0.7 kcal/mol

reactant: CC/C(N)=C(/Br)OC(C)O
product: C=CO.CCC(N)C(=O)Br
barrier: 40.3 ± 0.7 kcal/mol

reactant: CC/C(N)=C(/Br)OC(C)O
product: CC/C(N)=C(\O)Br.CC=O
barrier: 47.4 ± 0.7 kcal/mol

---

reactant: CC(NN)NSC(=O)OCCl
product: CC(NS)N(N)C(=O)OCCl
barrier: 47.7 ± 0.8 kcal/mol

reactant: CC(NN)NSC(=O)OCCl
product: C/C=N/N.NSC(=O)OCCl
barrier: 56.0 ± 0.8 kcal/mol

reactant: CC(NN)NSC(=O)OCCl
product: C/C=N\N.NSC(=O)OCCl
barrier: 56.9 ± 0.8 kcal/mol

reactant: CC(NN)NSC(=O)OCCl
product: CC(=N)NN.OC(=S)OCCl
barrier: 65.6 ± 0.8 kcal/mol

---

reactant: CNO[SiH2][C@@](C)(CO)[C@H](S)Br
product: CN[SiH2]O[C@@](C)(CO)[C@H](S)Br
barrier: 53.7 ± 2.1 kcal/mol

reactant: CNO[SiH2][C@@](C)(CO)[C@H](S)Br
product: CN[Si@@H](O)[C@@](C)(CO)[C@H](S)Br
barrier: 57.4 ± 0.8 kcal/mol

reactant: CNO[SiH2][C@@](C)(CO)[C@H](S)Br
product: C=N.C[C@@](CO)([SiH2]O)[C@H](S)Br
barrier: 63.4 ± 0.8 kcal/mol

---

reactant: COC1C2=C1C2.N[C@@]12CO[C@@H]1C2
product: CO[C@H]1[C@]23C[C@]4(N)CO[C@@H]4[C@]12C3
barrier: 38.4 ± 0.9 kcal/mol

---

reactant: CC(F)(F)C(F)([SiH3])N1CCO1
product: CC(F)(F)C([SiH2]F)N1CCO1
barrier: 18.6 ± 0.8 kcal/mol

reactant: CC(F)(F)C(F)([SiH3])N1CCO1
product: CC(F)(F)/C(F)=N/CCO[SiH3]
barrier: 27.0 ± 0.8 kcal/mol

reactant: CC(F)(F)C(F)([SiH3])N1CCO1
product: CC(F)(F)C1(F)OCCN1[SiH3]
barrier: 31.9 ± 0.8 kcal/mol

---

reactant: C=CC(=O)/N=C(/C#N)C=C
product: C=CC1=NC(C#N)=CCO1
barrier: 24.2 ± 0.7 kcal/mol

reactant: C=CC(=O)/N=C(/C#N)C=C
product: C=C=C(C#N)N1C(=O)C1C
barrier: 64.0 ± 0.7 kcal/mol

reactant: C=CC(=O)/N=C(/C#N)C=C
product: C=C=C1N=C(C#N)C(C)O1
barrier: 79.4 ± 0.7 kcal/mol

---

reactant: COC(F)C=N.S=C1C=CC1
product: CO[C@@H](F)/C=[NH+]\[C@H]1C=C([S-])C1
barrier: 19.3 ± 0.8 kcal/mol

reactant: COC(F)C=N.S=C1C=CC1
product: CO[C@@H](F)[C@@H](N)[C@H]1C=CC1=S
barrier: 35.4 ± 0.9 kcal/mol

---

reactant: BrC#CO[C@@H]1C2=C[C@@H]21
product: O=C=C(Br)[C@H]1C2=C[C@H]21
barrier: 8.2 ± 0.6 kcal/mol

reactant: BrC#CO[C@@H]1C2=C[C@@H]21
product: BrC#COC=C1C=C1
barrier: 43.4 ± 0.6 kcal/mol

---

reactant: C[C@@H]1CCC[C@H](C)/C1=N/[SiH3]
product: CC1=C(N[SiH3])C(C)CCC1
barrier: 67.2 ± 0.7 kcal/mol

reactant: C[C@@H]1CCC[C@H](C)/C1=N/[SiH3]
product: C=CCC(C)/C(=C/C)N[SiH3]
barrier: 70.3 ± 0.7 kcal/mol

---

reactant: CC(=O)C(CN)(NN)OO
product: C=[NH2+].CC(=O)C(=O)NN.[OH-]
barrier: 33.6 ± 2.1 kcal/mol

reactant: CC(=O)C(CN)(NN)OO
product: C[C@@]1(O)NN[C@@]1(CN)OO
barrier: 52.7 ± 0.7 kcal/mol

reactant: CC(=O)C(CN)(NN)OO
product: CC(=O)/C(=N\N)OO.CN
barrier: 63.0 ± 0.7 kcal/mol

---

reactant: OC1=[N+]([BH-]2COC2(F)Cl)NC1=S
product: N=C([S-])/C(O)=N/BC/[O+]=C(\F)Cl
barrier: 29.1 ± 2.2 kcal/mol

---

reactant: C[C@@H]1C[C@@H](CO)NO1
product: C=CCC(CO)NO
barrier: 64.4 ± 0.6 kcal/mol

reactant: C[C@@H]1C[C@@H](CO)NO1
product: CC(C/C=C\O)ON
barrier: 75.7 ± 0.6 kcal/mol